Easiest reactions found, calculated (electronic energies, gas phase; reactants and products apart; from a machine-learned potential)

{
 "reactant": "CC(C)(O)C(=O)/C(O)=C\\Br",
 "reactions_kcal_mol": [
  {
   "product": "CC(C)(O)[C@@]1(O)C(=O)[C@H]1Br",
   "reaction_energy": 26.1,
   "barrier": 42.7,
   "error": 0.7
  },
  {
   "product": "CC1(C)OC1(O)/C(O)=C\\Br",
   "reaction_energy": 12.7,
   "barrier": 54.3,
   "error": 0.7
  },
  {
   "product": "CC(C)=O.O=C=C(O)CBr",
   "reaction_energy": 21.1,
   "barrier": 55.4,
   "error": 0.7,
   "type": "loss of acetone"
  },
  {
   "product": "CC(C)(O)C(=O)C(=O)CBr",
   "reaction_energy": -11.0,
   "barrier": 59.4,
   "error": 0.7,
   "type": "[1,3] hydrogen shift"
  },
  {
   "product": "C=C(C)O.O=C=C(O)CBr",
   "reaction_energy": 32.1,
   "barrier": 70.4,
   "error": 0.7
  },
  {
   "product": "C=C(C)C(=O)/C(O)=C\\Br.O",
   "reaction_energy": 13.7,
   "barrier": 73.5,
   "error": 0.7,
   "type": "loss of water"
  }
 ]
}

---

{
 "reactant": "CC(=O)NPO.OC1=NC1=S",
 "reactions_kcal_mol": [
  {
   "product": "CC(=O)NP(O)#[N+]/C(O)=C/[S-]",
   "reaction_energy": -57.2,
   "barrier": 34.5,
   "error": 2.1
  }
 ]
}